COCC(C)C with 6 partners: lowest calculated barriers found (gas phase, no zero-point energy; reactants and products apart; closed-shell steps only; from a machine-learned potential)

| partner | products | barrier (kJ/mol) | reaction energy (kJ/mol) |
|---|---|---|---|
| hydroxyborane | COCC(C)(C)BO.[H][H] | 185 ± 2 | +17 ± 2 |
| hydroxylamine | CC(C)CO.CON | 308 ± 2 | +1 ± 2 |
| phosphine | CC(C)CO.CP | 313 ± 9 | -48 ± 2 |
| 2-methoxybutadiene | C=C(CCC(C)(C)COC)OC | 348 ± 3 | -95 ± 2 |
| 1,3-butadiene | C=CC(CC)OCC(C)C | 349 ± 2 | -104 ± 2 |
| isoprene | C=CC(C)(C)C(C)(C)COC | 367 ± 2 | -65 ± 2 |